Ring closure (ring of 4), calculated barrier and reaction energy (electronic energies, gas phase; closed-shell steps only; ±0.6 kcal/mol)

barrier, reaction energy in kcal/mol
CCO/C=N/C(=S)CN → CCOC1N=C(CN)S1: 15.3, 9.3
C=C(CN)C(C)=C=S → CC1=C(CN)CC1=S: 30.6, -1.9
C=C(C)C(=C=S)CF → CC1=C(CF)C(=S)C1: 30.6, -1.5
C=C(/N=C/Br)C(C)(O)O → CC(O)(O)C1=NC(Br)C1: 35.8, 2.7
CCC(=C=S)C=N → CCC1=CNC1=S: 40.0, 11.9
C=C(N)/C(Cl)=C/C(C)C#N → C[C@@H](C#N)[C@@H]1CC(N)=C1Cl: 40.2, 2.2
C=C(Br)/C=C(/C)CC → CCC1(C)C=C(Br)C1: 42.7, 6.5
C=C(/C=C/C)CCF → CC1C=C(CCF)C1: 45.0, 10.3
CC(/C=C\O)=C\CBr → CC1=C[C@@H](O)[C@H]1CBr: 53.1, 10.2
S=C1OCCCC=C1Cl → ClC1=C2OCCCC1S2: 58.4, 35.1
C=CC(=O)N(C)C(C)Cl → CC(Cl)N(C)C1=CCO1: 58.9, 34.9
C=CC1=CC1[SiH3] → [SiH3][C@@H]1C2=CC[C@@H]21: 69.6, 37.5